Loss of ammonia, calculated (gas phase, no zero-point energy; products apart; closed-shell steps only; ±3 kJ/mol)

(reaction energy, barrier; kJ/mol)
C/C(=C\CN)N(C)C → C=CC(=C)N(C)C.N: 51, 223
CN(C)/C(=C/N)CN → C=C(C=N)N(C)C.N: 34, 173
N[C@@H](O)[C@@H](O)Cc1ccccc1 → N.O=CC(O)Cc1ccccc1: 57, 167
C=CC[C@@H](ON)[C@@H](O)CO → C=CCC(=O)C(O)CO.N: -158, 307
C=C1N(C)[C@@H](C)C[C@@]1(C)N → C=C1C(C)=CC(C)N1C.N: 46, 291
NCC[C@@H](O)[C@@H](O)F → C=C[C@@H](O)[C@@H](O)F.N: 67, 278